Calculated reaction energies (electronic energies, gas phase; reactants and products apart; closed-shell steps only; from a machine-learned potential)

reactant: C=CC(O)(C=C)CC
product: C=C.C=C/C(O)=C/C
reaction energy: 18.4 ± 0.3 kcal/mol

reactant: C=CC(O)(C=C)CC
product: CC[C@]1(O)[C@H]2CC[C@H]21
reaction energy: 10.4 ± 0.3 kcal/mol

reactant: C=CC(O)(C=C)CC
product: C=C[C@]1(CC)O[C@H]1C
reaction energy: 6.0 ± 0.3 kcal/mol

reactant: C=CC(O)(C=C)CC
product: C=CC(C=C)=CC.O
reaction energy: 9.6 ± 0.3 kcal/mol

reactant: C=CC(O)(C=C)CC
product: C=C=C(C=C)CC.O
reaction energy: 20.0 ± 0.3 kcal/mol

reactant: C=CC(O)(C=C)CC
product: C=CC(=O)C=C.CC
reaction energy: 8.3 ± 0.3 kcal/mol

reactant: C=CC(O)(C=C)CC
product: C=C.C=CC(=O)CC
reaction energy: 9.9 ± 0.3 kcal/mol

* * *

reactant: C/C=N/[C@H](CC)[C@@H](C)C=N
product: C/C=C\NC(C)/N=C\CC
reaction energy: 8.5 ± 0.7 kcal/mol

reactant: C/C=N/[C@H](CC)[C@@H](C)C=N
product: CC[C@H]1N[C@@H](C)NC=C1C
reaction energy: -10.5 ± 0.7 kcal/mol

reactant: C/C=N/[C@H](CC)[C@@H](C)C=N
product: C=CC=N.CC/C=N/CC
reaction energy: 23.9 ± 0.7 kcal/mol

reactant: C/C=N/[C@H](CC)[C@@H](C)C=N
product: CC[C@H]1N=C(C)[C@H](N)[C@@H]1C
reaction energy: -17.2 ± 0.7 kcal/mol

* * *

reactant: CC1=CC(C)(O)C1=O
product: CC(=C=O)/C=C(\C)O
reaction energy: 0.5 ± 0.3 kcal/mol

reactant: CC1=CC(C)(O)C1=O
product: C[C@H]1C(=O)[C@]2(C)O[C@H]12
reaction energy: 16.3 ± 0.3 kcal/mol

reactant: CC1=CC(C)(O)C1=O
product: CC(=O)CC(C)=C=O
reaction energy: -8.7 ± 0.3 kcal/mol

reactant: CC1=CC(C)(O)C1=O
product: C=C1C=C(C)C1=O.O
reaction energy: 15.2 ± 0.3 kcal/mol

* * *

reactant: C/C=C1\CC[C@H](C)[Si@H]1O
product: C/C=C(\CCCC)[SiH]=O
reaction energy: 28.4 ± 0.6 kcal/mol

reactant: C/C=C1\CC[C@H](C)[Si@H]1O
product: CC[C@]12CC[C@H](C)[Si@H]1O2
reaction energy: 31.7 ± 0.6 kcal/mol

reactant: C/C=C1\CC[C@H](C)[Si@H]1O
product: C/C=C/CCC(C)[Si-]=[OH+]
reaction energy: 32.3 ± 0.6 kcal/mol

* * *

reactant: C[C@H]1[C@@H](C)C[C@@H](C)O[C@@H]1N
product: C[C@@H](O)C[C@H](C)[C@H](C)C=N
reaction energy: 16.1 ± 0.7 kcal/mol

reactant: C[C@H]1[C@@H](C)C[C@@H](C)O[C@@H]1N
product: C[C@@H](O)C[C@H](C)[C@H](C)[C]N
reaction energy: 47.6 ± 0.7 kcal/mol

reactant: C[C@H]1[C@@H](C)C[C@@H](C)O[C@@H]1N
product: C=CC[C@H](C)[C@H](C)[C@@H](N)O
reaction energy: 18.7 ± 0.7 kcal/mol

reactant: C[C@H]1[C@@H](C)C[C@@H](C)O[C@@H]1N
product: CCC[C@H](C)[C@H](C)C(N)=O
reaction energy: -12.3 ± 0.7 kcal/mol

reactant: C[C@H]1[C@@H](C)C[C@@H](C)O[C@@H]1N
product: CC[C@@H](C)C[C@@H](C)OC=N
reaction energy: 9.5 ± 0.7 kcal/mol

* * *

reactant: C=CS/C=C/F.C[C@H](Cl)[C@H](O)F
product: C[C@@H](O[C@H](F)[C@H](C)Cl)S/C=C/F
reaction energy: -15.7 ± 0.8 kcal/mol

reactant: C=CS/C=C/F.C[C@H](Cl)[C@H](O)F
product: C[C@H](Cl)[C@@H](F)OCCS/C=C/F
reaction energy: -12.4 ± 0.8 kcal/mol

* * *

reactant: CCC1C=C(C)OS1
product: CC[C@H]1S[C@H]1C(C)=O
reaction energy: -11.0 ± 0.6 kcal/mol

reactant: CCC1C=C(C)OS1
product: C=C.CC1C=CSO1
reaction energy: 32.5 ± 0.6 kcal/mol

* * *

reactant: C[SiH2]/C(C)=C\C(C)=N
product: CC1=C[C@H](C)[Si@H](C)N1
reaction energy: -31.6 ± 0.6 kcal/mol

reactant: C[SiH2]/C(C)=C\C(C)=N
product: C/[SiH]=C(C)\C=C(\C)N
reaction energy: 20.6 ± 0.6 kcal/mol

reactant: C[SiH2]/C(C)=C\C(C)=N
product: CC1=CC(C)(C)[SiH2]N1
reaction energy: -20.5 ± 0.6 kcal/mol

reactant: C[SiH2]/C(C)=C\C(C)=N
product: CC1=CC(C)=N[SiH]1C.[H][H]
reaction energy: 1.3 ± 0.6 kcal/mol

reactant: C[SiH2]/C(C)=C\C(C)=N
product: C=C(/C=C(/C)N)[SiH2]C
reaction energy: 2.6 ± 0.6 kcal/mol